Calculated reactions, lowest barriers found (gas phase, no zero-point energy; products apart; closed-shell steps only; from a machine-learned potential)

CCC1=CNCCC1

| product | barrier (kcal/mol) | reaction energy (kcal/mol) |
|---|---|---|
| C=C.C=C(C=N)CC | 62.5 ± 0.6 | +36.0 ± 0.6 |
| CCC1[C]NCCC1 | 62.9 ± 0.6 | +34.7 ± 0.6 |
| CCC1=CCCN=C1.[H][H] | 72.9 ± 0.6 | +30.9 ± 0.6 |
| C=CCC(C=N)CC | 83.8 ± 0.6 | +15.7 ± 0.6 |
| C=NC=C(CC)CC | 107.6 ± 0.6 | +16.6 ± 0.6 |

C=NOC(C)(S)S

| product | barrier (kcal/mol) | reaction energy (kcal/mol) |
|---|---|---|
| C=[NH+][O-].CC(=S)S | 20.9 ± 0.5 | +17.8 ± 0.5 |
| C=NO.CC(=S)S | 42.4 ± 0.5 | +6.8 ± 0.5 |
| C=NOC(C)=S.S | 42.9 ± 0.5 | +8.7 ± 0.5 |
| CC(=S)S.CN=O | 48.4 ± 0.6 | +19.7 ± 0.5 |
| C=C(S)S.CN=O | 60.4 ± 0.5 | +29.6 ± 0.5 |
| C=NS.CC(=O)S | 60.8 ± 2.1 | -19.6 ± 0.5 |

C=C(C)OC(S)(Cl)C(C)C

| product | barrier (kcal/mol) | reaction energy (kcal/mol) |
|---|---|---|
| CC(C)=O.CC(C)C(=S)Cl | 25.6 ± 0.7 | -4.0 ± 0.7 |
| C=C(C)OC(=S)C(C)C.Cl | 31.6 ± 0.7 | +2.3 ± 0.7 |
| C=C(C)O.CC(C)C(=S)Cl | 46.0 ± 0.7 | +7.0 ± 0.7 |
| CC(C)C(S)(Cl)OC1CC1 | 90.2 ± 2.1 | +10.1 ± 0.7 |
| C[C@@H]1CC(C)(C)O[C@]1(S)Cl | 92.0 ± 0.7 | -23.2 ± 0.7 |